CC#C/C=C/O with 12 partners: lowest computed barriers found (gas phase, electronic energies; relative to separate molecules; closed-shell steps only; from a machine-learned potential)

| partner | products | barrier (kcal/mol) | reaction energy (kcal/mol) |
|---|---|---|---|
| ozone | CC#C[C@@H]1OOO[C@H]1O | 0.4 ± 0.4 | -55.2 ± 0.4 |
| phosphaethene | CC1=C=CC(O)CP1 | 10.6 ± 0.6 | -23.5 ± 0.6 |
| hydroxyborane | C/C=C(BO)\C=C\O | 14.2 ± 0.6 | -46.9 ± 0.6 |
| formonitrile oxide | Cc1cnoc1/C=C/O | 16.2 ± 0.6 | -78.5 ± 0.6 |
| 1,3-butadiene | C=C[C@@H](C)[C@@H](C#CC)C=O | 26.2 ± 0.4 | -25.6 ± 0.4 |
| furan | CC#C[C@@H]1[C@@H](O)[C@@H]2C=C[C@H]1O2 | 26.9 ± 0.5 | -8.8 ± 0.4 |
| hydrogen sulfide | CC=C=CC(O)S | 34.3 ± 0.5 | -13.7 ± 0.5 |
| methanethiol | CC=C=CC(O)SC | 36.1 ± 0.6 | -17.0 ± 0.6 |
| phosphine | CC=C=CC(O)P | 37.6 ± 0.5 | -15.2 ± 0.5 |
| formic acid | CC1=C=C[C@@H](O)O[C@H]1O | 37.7 ± 0.4 | 17.8 ± 0.4 |
| imidazole | CC1=C=C[C@@H](O)[C@@H]2NC=N[C@H]12 | 38.0 ± 0.8 | 3.6 ± 0.8 |
| water | C/C(O)=C\C=C\O | 58.0 ± 0.3 | -26.7 ± 0.3 |